Isomers, calculated energies in kJ/mol (gas phase, no zero-point energy; best shapes found; ±2 kJ/mol)

C/N=C(C)/C(C)=C/N < C/N=C(\C)C(C)C=N < C=N/C(C)=C(\C)CN < CC1=C(C)N(C)C1N < C/N=C1\CC1(C)CN
0, 13, 49, 66, 114

CCCn1cccc1 < C1=CC2CCCN2C1 < C1CN2C[C@H]3C[C@@H]2[C@@H]13 < C1C[C@H]2[C@@H]3C[C@@H]3N2C1 < C1=CC2CCC[NH+]2[CH-]1
0, 56, 118, 188, 242

C/C(=N/O)C(C)C(N)=O < C=C(NO)C(C)C(N)=O < C/C(=[NH+]/[O-])C(C)C(=N)O < C=C1NO[C@](N)(O)[C@H]1C < C[C@H]1/C(=N\O)CO[C@H]1N
0, 65, 81, 105, 106

CC(F)(S)/C=C\[SiH2]Cl < C[C@]1(F)S[C@H]1[C@H]([SiH3])Cl < C[C@]1(F)S[C@@H]1[C@@H]([SiH3])Cl < CC(F)(S)/C=C(/[SiH3])Cl
0, 154, 156, 171